Computed reactions and their energies (gas phase, electronic energies; relative to separate molecules; products apart, ions in contact; closed-shell steps only; ±0.6 kcal/mol)

C/C=C(\S)CN.C=N/C(N)=C\C

| product | reaction energy (kcal/mol) |
|---|---|
| C=N[C@H](N)[C@H](C)[C@@H](C)C(=S)CN | -20.4 |

* * *

C=C(N)C(C)=C=O

| product | reaction energy (kcal/mol) |
|---|---|
| CC1=C(N)CC1=O | -8.1 |
| C/C(N)=C1\CC1=O | 22.8 |
| CC1=C(C)C(=O)N1 | -1.1 |
| C=C1NC(=O)C1C | -11.1 |

* * *

CC1N=CN=C=C1N

| product | reaction energy (kcal/mol) |
|---|---|
| C#N.C/C=C(/N)C#N | -31.4 |
| C/C=N\C=N/C#CN | 1.7 |
| CC1N=CN=CC1=N | -38.8 |
| CC1=C(N)[C]N=CN1 | -7.7 |

* * *

CC1=C(OCBr)C1

| product | reaction energy (kcal/mol) |
|---|---|
| C=C=C(C)OCBr | -17.7 |
| C=C1CC1=O.CBr | 4.6 |

* * *

C[C@H](F)[C@H](N)SN(C)O

| product | reaction energy (kcal/mol) |
|---|---|
| CN=O.C[C@H](F)[C@H](N)S | 18.4 |
| C=CC(N)SN(C)O.F | 18.3 |
| C/C=C(\N)SN(C)O.F | 11.7 |

* * *

C[C@H](O)[C@H]1CCCS1

| product | reaction energy (kcal/mol) |
|---|---|
| C=CC1CCCS1.O | 17.2 |
| C/C=C1/CCCS1.O | 12.1 |
| C/C(O)=C/CCCS | 15.6 |
| C=CC[C@@H](S)[C@H](C)O | 21.6 |

* * *

C=C=C1[C@H](SC)C(=S)[C@@]1(N)O

| product | reaction energy (kcal/mol) |
|---|---|
| C=C=C(C(N)=O)C(C=S)SC | -26.6 |
| C=C=C1C(=N)C(=S)C1SC.O | 12.1 |

* * *

C#CC(C)Cl.C=CS/C=C\F

| product | reaction energy (kcal/mol) |
|---|---|
| C=CSCC(F)C=C=C(C)Cl | -28.5 |
| CC(Cl)=C=CC(C)S/C=C\F | -28.9 |
| C=CSC(C=C=C(C)Cl)CF | -27.6 |

* * *

CC(C)=C=C=NBr

| product | reaction energy (kcal/mol) |
|---|---|
| CC(C)=C(Br)C#N | -53.0 |
| CC1=C([C]NBr)C1 | 50.1 |

* * *

C=C(CSC)CC(C)C

| product | reaction energy (kcal/mol) |
|---|---|
| C=C(C)CC(C)C.C=S | 25.4 |
| C=C(C)CSC.C=CC | 23.1 |
| C.C=C1CSC1C(C)C | 16.6 |

* * *

CO[C@]1(O)CC[C@@H](N)C1=O

| product | reaction energy (kcal/mol) |
|---|---|
| CO.NC1CCC(=O)C1=O | 16.8 |
| C=O.NC1CCC(O)=C1O | 22.2 |
| CO.NC1CC=C(O)C1=O | 12.8 |
| COC1(O)CC=CC1=O.N | 11.6 |
| CCC(N)C(=O)C(=O)OC | -4.9 |

* * *

CC1CC(=N)S1.CSCCSC

| product | reaction energy (kcal/mol) |
|---|---|
| CC([S-])CC#N.CSCC[SH+]C | 27.8 |